Easiest reactions found, calculated (gas phase, electronic energies; products apart; closed-shell steps only; from a machine-learned potential)

**C[Si](C)(C)/C=C/C1CC1**

| product | reaction energy (kcal/mol) | barrier (kcal/mol) |
|---|---|---|
| C[Si](C)(C)C1C=CCC1 | -22.0 ± 0.6 | 50.4 ± 2.1 |
| C=C/C=C\C[Si](C)(C)C | -10.2 ± 0.6 | 59.9 ± 2.1 |
| C=CC/C=C/[Si](C)(C)C | -5.2 ± 0.6 | 60.6 ± 2.1 |
| C=C(C)/C=C/[Si](C)(C)C | -11.5 ± 0.6 | 71.5 ± 2.1 |
| C.C=[Si](C)/C=C/C1CC1 | 49.4 ± 0.7 | 93.1 ± 0.7 |
| C.C[Si](C)=C=CC1CC1 | 56.6 ± 0.6 | 100.0 ± 0.6 |
| C.C[Si](C)=CC=C1CC1 | 55.8 ± 0.6 | 102.0 ± 0.6 |
| C#C[Si](C)(C)C.C1CC1 | 29.8 ± 0.6 | 108.5 ± 0.6 |

**CC(=O)N/C=C/C1CC1**

| product | reaction energy (kcal/mol) | barrier (kcal/mol) |
|---|---|---|
| C=C/C=C\CNC(C)=O | -5.2 ± 0.6 | 61.0 ± 2.1 |
| C=CC/C=C/NC(C)=O | -5.4 ± 0.6 | 61.1 ± 2.1 |
| C=C(O)N/C=C/C1CC1 | 26.5 ± 0.6 | 69.3 ± 0.6 |
| CC(=O)/N=C/CC1CC1 | 7.2 ± 0.6 | 74.0 ± 0.6 |
| C#CC1CC1.CC(=N)O | 44.4 ± 0.6 | 74.5 ± 0.6 |
| CC(=O)/N=C\CC1CC1 | 7.9 ± 0.6 | 75.5 ± 0.6 |
| C=C=O.N/C=C/C1CC1 | 41.0 ± 0.6 | 79.7 ± 0.6 |
| C=C=O.N=CCC1CC1 | 39.4 ± 0.6 | 82.3 ± 0.6 |
| C.O=C=N/C=C/C1CC1 | 16.6 ± 0.6 | 86.2 ± 0.6 |

**C=CC/C=C(/CC=C)C1CC1**

| product | reaction energy (kcal/mol) | barrier (kcal/mol) |
|---|---|---|
| C=CC/C(=C/C=C\C)C1CC1 | -5.8 ± 0.4 | 88.0 ± 0.4 |

**O=C(O)C/C(=C/CCO)C1CC1**

| product | reaction energy (kcal/mol) | barrier (kcal/mol) |
|---|---|---|
| CC/C=C(/C=C/CO)CC(=O)O | -8.3 ± 0.5 | 67.1 ± 0.5 |
| C=C/C=C(/CC(=O)O)C1CC1.O | 10.5 ± 0.5 | 70.9 ± 0.5 |
| O=C(O)CC1(C2CC2)CCCO1 | -10.9 ± 0.5 | 75.5 ± 0.5 |
| C/C(=C/CCO)C1CC1.O=C=O | -3.3 ± 0.5 | 79.4 ± 0.5 |

**C#C/C=C/C1CC1**

| product | reaction energy (kcal/mol) | barrier (kcal/mol) |
|---|---|---|
| C#C/C=C/CC=C | -5.3 ± 0.3 | 59.4 ± 2.0 |
| C=C=CC=C1CC1 | 7.8 ± 0.3 | 87.3 ± 0.3 |
| C=C=C[C@H]1[C@@H]2C[C@H]12 | 18.1 ± 0.3 | 88.3 ± 0.3 |

**C=CC/C=C(\C)C1CC1**

| product | reaction energy (kcal/mol) | barrier (kcal/mol) |
|---|---|---|
| C=C(C1CC1)[C@H]1C[C@H]1C | 4.8 ± 0.4 | 42.8 ± 0.4 |
| C=CC/C=C(C)/C=C/C | -11.7 ± 0.4 | 62.3 ± 2.0 |
| C=CC/C=C(\C)C(=C)C | -11.1 ± 0.4 | 71.9 ± 2.1 |

**Fc1ccc(/C(=C\CCl)C2CC2)cc1**

| product | reaction energy (kcal/mol) | barrier (kcal/mol) |
|---|---|---|
| C=CC/C(=C/CCl)c1ccc(F)cc1 | -5.7 ± 1.0 | 63.2 ± 2.2 |
| FC1=C[C@H]2C(=CC1)C(C1CC1)=C[C@@H]2Cl | 11.4 ± 1.0 | 101.4 ± 1.0 |

**F/C(=C/[SiH3])C1CC1**

| product | reaction energy (kcal/mol) | barrier (kcal/mol) |
|---|---|---|
| C=C/C=C(/F)C[SiH3] | -8.8 ± 0.5 | 60.5 ± 2.1 |
| CC/C=C(/F)C=[SiH2] | 8.3 ± 0.5 | 60.8 ± 2.1 |

**CC(=O)OC=C(C1CC1)C1CC1**

| product | reaction energy (kcal/mol) | barrier (kcal/mol) |
|---|---|---|
| C=C=O.O=CC(C1CC1)C1CC1 | 31.8 ± 0.5 | 67.3 ± 0.5 |
| CC=O.O=CC(=C1CC1)C1CC1 | 35.8 ± 0.5 | 70.0 ± 0.5 |
| C/C=C/C(=C/OC(C)=O)C1CC1 | -10.4 ± 0.5 | 92.7 ± 2.1 |

**C=CC/C=C(/C1CC1)[Si](C)(C)C**

| product | reaction energy (kcal/mol) | barrier (kcal/mol) |
|---|---|---|
| C[Si](C)(C)C1(C2CC2)C=CCC1 | -17.9 ± 0.8 | 104.2 ± 0.9 |

**C(=C(/C1CCC1)C1CC1)/C1CO1**

| product | reaction energy (kcal/mol) | barrier (kcal/mol) |
|---|---|---|
| OC/C=C/C(=C1CCC1)C1CC1 | -14.0 ± 0.5 | 59.8 ± 0.5 |
| CC(=O)/C=C(\C1CCC1)C1CC1 | -30.3 ± 0.5 | 64.5 ± 2.1 |

**C=C(C)/C=C/C1CC1**

| product | reaction energy (kcal/mol) | barrier (kcal/mol) |
|---|---|---|
| CC1=CC(C2CC2)C1 | 10.1 ± 0.3 | 44.1 ± 0.3 |
| C=C/C=C\CC(=C)C | -4.7 ± 0.3 | 57.2 ± 2.0 |
| C=C(C)C=C=CCC | 3.4 ± 0.3 | 59.3 ± 2.0 |
| C=CC/C=C/C(=C)C | -5.5 ± 0.3 | 62.4 ± 2.0 |
| CC(C)=C[C@H]1[C@@H]2C[C@H]12 | 19.3 ± 0.3 | 79.4 ± 0.3 |
| CC(C)=C[C@@H]1[C@@H]2C[C@H]12 | 21.5 ± 0.3 | 93.1 ± 0.3 |